Easiest computed reactions found for N=C=NCC(N)=O, by partner (gas phase, no zero-point energy; reactants and products apart; closed-shell steps only; from a machine-learned potential)

ozone: N=C=NC(OOO)C(N)=O, barrier 20.2 ± 2.1 kcal/mol, ΔE -47.1 ± 0.7 kcal/mol
acetic acid: CC(=O)O/C(N)=N\CC(N)=O, barrier 11.5 ± 0.8 kcal/mol, ΔE -17.5 ± 0.8 kcal/mol
hydrazine: N.N=C=NCC(=O)NN, barrier 45.1 ± 0.6 kcal/mol, ΔE -5.8 ± 0.6 kcal/mol
vinyl alcohol: N=C(CC=O)NCC(N)=O, barrier 19.7 ± 0.7 kcal/mol, ΔE -33.4 ± 0.7 kcal/mol
isoprene: C=C(C)C(C)C(=N)/N=C/C(N)=O, barrier 41.0 ± 2.2 kcal/mol, ΔE -20.9 ± 0.8 kcal/mol
1,3-butadiene: C=CCCC(=N)/N=C\C(N)=O, barrier 36.2 ± 0.8 kcal/mol, ΔE -17.2 ± 0.8 kcal/mol